Easiest reactions found, calculated (gas phase, no zero-point energy; reactants and products apart; closed-shell steps only; machine-learned potential)

From CC#C/C=N\CC
  CC=C=C/N=C/C   barrier 43 ± 1 kcal/mol; reaction energy 0 ± 1 kcal/mol  ([1,5] hydrogen shift)
  CC=C=C/N=C\C   barrier 45 ± 1 kcal/mol; reaction energy +3 ± 1 kcal/mol  ([1,5] hydrogen shift)
  C=NC=C=C(C)C   barrier 75 ± 1 kcal/mol; reaction energy +3 ± 1 kcal/mol  ([1,5] shift of a group)

---

From C[C@@H]1O[C@H](O)S1.N/[NH+]=C(/[O-])[C]Cl
  C[C@H](OC=O)S[C@@H](Cl)C(=O)NN   barrier -7 ± 1 kcal/mol; reaction energy -105 ± 1 kcal/mol

---

From CC1(F)CCCC(Cl)=C1C#N
  C=C1CCCC(Cl)=C1C#N.F   barrier 56 ± 1 kcal/mol; reaction energy +13 ± 1 kcal/mol  (loss of hydrogen fluoride)
  CC1=C(C#N)C(Cl)=CCC1.F   barrier 57 ± 1 kcal/mol; reaction energy +14 ± 1 kcal/mol  (loss of hydrogen fluoride)
  FC12CCCC(Cl)=C1[C]NC2   barrier 93 ± 1 kcal/mol; reaction energy +39 ± 1 kcal/mol
  C/C(F)=C\CC/C(Cl)=C/C#N   barrier 95 ± 2 kcal/mol; reaction energy +23 ± 1 kcal/mol
  CC1(F)CCC=C=C1C#N.Cl   barrier 96 ± 1 kcal/mol; reaction energy +61 ± 1 kcal/mol  (loss of hydrogen chloride)
  CC/C=C(Cl)\C(C#N)=C(\C)F   barrier 118 ± 1 kcal/mol; reaction energy +24 ± 1 kcal/mol

---

From CS[C@@H](C)[C@@](C)(S)CF
  CS[C@](C)(CF)[C@@H](C)S   barrier 65 ± 1 kcal/mol; reaction energy +2 ± 1 kcal/mol
  C=C(CF)C(C)SC.S   barrier 66 ± 1 kcal/mol; reaction energy +21 ± 1 kcal/mol  (loss of hydrogen sulfide)
  CS/C(C)=C(\C)CF.S   barrier 71 ± 1 kcal/mol; reaction energy +19 ± 1 kcal/mol  (loss of hydrogen sulfide)
  CF.CSC(C)C(C)=S   barrier 85 ± 1 kcal/mol; reaction energy +19 ± 1 kcal/mol  (loss of fluoromethane)
  CS[C@@H](C)[C@H](CF)CS   barrier 90 ± 1 kcal/mol; reaction energy +4 ± 1 kcal/mol

---

From CNC(C)O/N=C\F
  C/C=N/C.O/N=C\F   barrier 44 ± 1 kcal/mol; reaction energy +15 ± 1 kcal/mol
  C/C=N/C.O=NCF   barrier 52 ± 1 kcal/mol; reaction energy +33 ± 1 kcal/mol
  C/C=N\C.O=NCF   barrier 53 ± 1 kcal/mol; reaction energy +37 ± 1 kcal/mol
  C=CNC.O=NCF   barrier 56 ± 1 kcal/mol; reaction energy +38 ± 1 kcal/mol
  CNC(C)ON[C]F   barrier 76 ± 1 kcal/mol; reaction energy +33 ± 1 kcal/mol  ([1,2] hydrogen shift)

---

From CC(/C=N/N)=C(\C)C(O)=S
  CC1=C(C)C(O)([S-])[N+](N)=C1   barrier 16 ± 1 kcal/mol; reaction energy +4 ± 1 kcal/mol  (ring closure (ring of 5))
  CC1=CN(N)SC(O)=C1C   barrier 31 ± 1 kcal/mol; reaction energy +18 ± 1 kcal/mol  (ring closure (ring of 6))
  CC(/C=N/N)=C(\C)C(=O)S   barrier 32 ± 1 kcal/mol; reaction energy -3 ± 1 kcal/mol  ([1,3] hydrogen shift)
  CC1=C(O)S/C(=N\N)C1C   barrier 56 ± 1 kcal/mol; reaction energy -7 ± 1 kcal/mol
  CC1=C(C)C(=O)SN(N)C1   barrier 57 ± 2 kcal/mol; reaction energy -2 ± 1 kcal/mol
  C[C@@H](/C=N/N)[C@]1(C)SC1=O   barrier 59 ± 1 kcal/mol; reaction energy +7 ± 1 kcal/mol
  C/C(C#N)=C(\C)C(O)=S.N   barrier 61 ± 1 kcal/mol; reaction energy -17 ± 1 kcal/mol  (loss of ammonia)

---

From CC=C=CC(C)(N)OC
  C/C=C/C=C(/C)N.C=O   barrier 40 ± 1 kcal/mol; reaction energy -5 ± 1 kcal/mol  (loss of formaldehyde)
  CC=C=CC(C)=N.CO   barrier 50 ± 1 kcal/mol; reaction energy +12 ± 1 kcal/mol  (loss of methanol)
  C=C(N)C=C=CC.CO   barrier 55 ± 1 kcal/mol; reaction energy +15 ± 1 kcal/mol  (loss of methanol)
  C#CCC.COC(C)=N   barrier 56 ± 1 kcal/mol; reaction energy +10 ± 1 kcal/mol
  C=C=CC.COC(C)=N   barrier 68 ± 1 kcal/mol; reaction energy +9 ± 1 kcal/mol
  C=C(C=C=CC)OC.N   barrier 75 ± 1 kcal/mol; reaction energy +15 ± 1 kcal/mol  (loss of ammonia)

---

From C#C/N=C1\C=[O+][CH-]1
  C#CN1C=C1C=O   barrier 2 ± 2 kcal/mol; reaction energy -20 ± 2 kcal/mol  ([1,4] shift of a group)

---

From CC(C)CC(/C=C\O)C(=O)F
  CC(C)C/C=C\C=O.O=CF   barrier 62 ± 1 kcal/mol; reaction energy +21 ± 1 kcal/mol
  CC(C)CC(CC=O)C(=O)F   barrier 67 ± 1 kcal/mol; reaction energy -8 ± 1 kcal/mol  ([1,3] hydrogen shift)
  CC(C)C.O=C/C=C/C(=O)F   barrier 69 ± 1 kcal/mol; reaction energy +16 ± 1 kcal/mol

---

From CC(Cl)C(N)=C=S
  C/C=C(/N)C(=S)Cl   barrier 40 ± 1 kcal/mol; reaction energy -6 ± 1 kcal/mol  ([1,3] shift of a group)
  C=CC(N)=C=S.Cl   barrier 43 ± 1 kcal/mol; reaction energy +18 ± 1 kcal/mol  (loss of hydrogen chloride)
  N[C@@]1(C=S)C[C@@H]1Cl   barrier 44 ± 2 kcal/mol; reaction energy +5 ± 1 kcal/mol
  N[C@@]1(C=S)C[C@H]1Cl   barrier 48 ± 2 kcal/mol; reaction energy +6 ± 1 kcal/mol
  C=CCl.NC#CS   barrier 58 ± 1 kcal/mol; reaction energy +41 ± 1 kcal/mol
  CC(Cl)C(=N)C=S   barrier 60 ± 2 kcal/mol; reaction energy -8 ± 1 kcal/mol  ([1,3] hydrogen shift)

---

From C=C=NC(C)ON(C)S
  C=C=NC(C)O.CN=S   barrier 41 ± 1 kcal/mol; reaction energy -3 ± 2 kcal/mol
  C=CON(C)S.CC#N   barrier 42 ± 1 kcal/mol; reaction energy -2 ± 1 kcal/mol
  C=C(S)/N=C\C.CN=O   barrier 48 ± 1 kcal/mol; reaction energy +8 ± 1 kcal/mol

---

From CBN1C=C(C)C1=S
  CB/N=C/C(C)=C=S   barrier 21 ± 1 kcal/mol; reaction energy +10 ± 1 kcal/mol  (ring opening)
  CB/N=C\C(C)=C=S   barrier 22 ± 1 kcal/mol; reaction energy -3 ± 1 kcal/mol  (ring opening)
  CBSC1=C(C)C=N1   barrier 52 ± 1 kcal/mol; reaction energy +42 ± 1 kcal/mol  ([1,5] shift of a group)
  C#CC.CBN=C=S   barrier 63 ± 1 kcal/mol; reaction energy +11 ± 1 kcal/mol  (retro-[2+2] cycloaddition)
  CB1[SH+][C-]2C(C)=CN12   barrier 68 ± 1 kcal/mol; reaction energy +64 ± 1 kcal/mol